[1,4] hydrogen shift, calculated (electronic energies, gas phase; closed-shell steps only; from a machine-learned potential)

(barrier; kcal/mol)
COc1ccc(/C=C(/[O-])CNC(C)=O)cc1 → COc1ccc(/C=C(/O)C/N=C(/C)[O-])cc1: 9.3 ± 1.1
CC(=O)NC/C([O-])=C/OC(C)=O → CC(=O)O/C=C(\O)C/N=C(/C)[O-]: 11.0 ± 0.8
CC(=O)N/C=C(\[O-])CN → C/C([O-])=N/C=C(\O)CN: 12.9 ± 0.6
C/C([O-])=C/CC#N → C/C(O)=C/[CH-]C#N: 21.2 ± 0.5
C=CCCC(=C)[O-] → C=C(O)C/C=C/[CH2-]: 22.5 ± 0.3
C=C([O-])CCO → CC(=O)C[CH-]O: 59.3 ± 0.2